Calculated barriers (gas phase, no zero-point energy; machine-learned potential)

reaction, barrier (kcal/mol)
CS[C@H]1N=C(N)[Si@H]1ON >> CS[C@H]1N=C(N)[Si@@H](N)O1  35 ± 2
CS[C@H]1N=C(N)[Si@H]1ON >> CS/C=N\C(N)=[SiH]\ON  39 ± 1
CS[C@H]1N=C(N)[Si@H]1ON >> CS[C@H]1NC(=N)[Si@H]1ON  53 ± 1
CS[C@H]1N=C(N)[Si@H]1ON >> C=S.NO[Si@H]1C=N[C@@H]1N  57 ± 1
CS[C@H]1N=C(N)[Si@H]1ON >> CS[C@H]1N[C@@]2(N)NO[Si@@H]12  63 ± 1
CS[C@H]1N=C(N)[Si@H]1ON >> CSC(N=C=N)[SiH2]ON  80 ± 1
C=C1CN(C)N(C)C(O)=C1C >> C=C1CN(C)[NH+](C)C([O-])=C1C  43 ± 1
C=C1CN(C)N(C)C(O)=C1C >> C=C1CN(C)N(C)C(=O)C1C  48 ± 1
C=C1CN(C)N(C)C(O)=C1C >> C=NCC(=C)C(C)/C(O)=N/C  48 ± 1
C=C1CN(C)N(C)C(O)=C1C >> C=N/C(O)=C(/C)C(=C)CNC  67 ± 1
CC/C(=C\N)C(CN)CO >> C=O.CC/C(=C/CN)CN  49 ± 1
CC/C(=C\N)C(CN)CO >> C.C=C(C=N)C(CN)CO  71 ± 1
CC/C(=C\N)C(CN)CO >> CC[C@H](C=N)[C@@H](CN)CO  73 ± 1
CC/C(=C\N)C(CN)CO >> C=O.CC/C(=C\N)CCN  92 ± 1
C[C@H]1[SiH2]C[C@@](F)(CO)[C@H]1S >> C[C@@H]1[C@H](S)[C@]2(F)CO[Si@H]1C2.[H][H]  46 ± 1
C[C@H]1[SiH2]C[C@@](F)(CO)[C@H]1S >> C[C@H]1[SiH2]C=C(CO)[C@H]1S.F  58 ± 1
C[C@H]1[SiH2]C[C@@](F)(CO)[C@H]1S >> C[C@H]1[SiH2]OC[C@@](C)(F)[C@H]1S  59 ± 1
C[C@H]1[SiH2]C[C@@](F)(CO)[C@H]1S >> C[C@H]1[SiH2]C/C(=C\O)[C@H]1S.F  59 ± 1
C[C@H]1[SiH2]C[C@@](F)(CO)[C@H]1S >> CC[SiH2]CC(F)(C=S)CO  76 ± 1
C[C@H]1[SiH2]C[C@@](F)(CO)[C@H]1S >> C[C@H](C=S)[SiH2]C[C@@H](F)CO  80 ± 1
CC1=CC(=O)C1(C)P(C)O >> C/C(C=C=O)=C(/C)P(C)O  33 ± 1
C[C@H]1[C@@](C)(C=C=O)[C@@]1(C)N >> C=CC(C)(N)/C(C)=C\C=O  43 ± 1
C[C@H]1[C@@](C)(C=C=O)[C@@]1(C)N >> C[C@H]1[C@@]2(C)CC(=O)N[C@@]12C  50 ± 1
C[C@H]1[C@@](C)(C=C=O)[C@@]1(C)N >> CC(=N)[C@@H](C)[C@@H](C)C=C=O  81 ± 1
C[C@H]1[C@@](C)(C=C=O)[C@@]1(C)N >> C#CO.C=C1[C@H](C)[C@]1(C)N  86 ± 1